Calculated reactions (electronic energies, gas phase; relative to separate molecules; closed-shell steps only; machine-learned potential)

NC[C@@H]1OCC[C@H]1S
- [NH3+]C[C-]1OCCC1S: barrier 72.0 ± 0.6 kcal/mol
- N/C=C\C(S)CCO: barrier 72.1 ± 0.6 kcal/mol
- NCC1=CCCO1.S: barrier 76.5 ± 2.1 kcal/mol
- CCOC(C=S)CN: barrier 77.4 ± 0.6 kcal/mol
- NCCOCCC=S: barrier 77.7 ± 0.6 kcal/mol
- C=N.SC1CCOC1: barrier 83.2 ± 2.1 kcal/mol
- NC/C=C(\S)CCO: barrier 85.2 ± 0.6 kcal/mol
- C=C[C@@H](S)[C@@H](O)CN: barrier 87.6 ± 0.6 kcal/mol

---

C=NC(=O)/C=C/C1=CCC1
- C=CC(=C)/C=C/C(=O)N=C: barrier 36.9 ± 0.7 kcal/mol

---

CC(F)=C=C=C1CCCS1
- CC(F)C#CC1=CCCS1: barrier 63.2 ± 0.7 kcal/mol
- C=CCC(=S)C=C=C(C)F: barrier 75.3 ± 2.1 kcal/mol

---

N#CC(=S)C(Br)=C=C1CC1
- [S-]/C1=C(\Br)C#CCC[N+]#C1: barrier 49.4 ± 2.1 kcal/mol

---

C=C/C(C)=N\C(=O)[SiH3]
- CC1=CCOC([SiH3])=N1: barrier 22.6 ± 0.6 kcal/mol
- C/C(=C/C[SiH3])N=C=O: barrier 25.2 ± 0.6 kcal/mol
- C=C=C(C)/N=C(\O)[SiH3]: barrier 39.1 ± 0.6 kcal/mol
- C=CC(C)/N=C1/O[SiH2]1: barrier 45.5 ± 0.6 kcal/mol
- C/C=C(/C)N1[SiH2]C1=O: barrier 46.7 ± 0.6 kcal/mol

---

CC1=CCC(C)=NPO1
- CC1=N[P-][O+]=C(C)CC1: barrier 47.6 ± 0.7 kcal/mol
- CC(C/C=C(/C)[O-])=[N+]=P: barrier 56.8 ± 2.1 kcal/mol
- C=C1OPN[C@@]2(C)C[C@@H]12: barrier 61.0 ± 0.6 kcal/mol
- C[C@@H]1OP=N[C@@]2(C)C[C@@H]12: barrier 62.7 ± 0.8 kcal/mol

---

C1PC2SN2S1
- SC1=NSCP1: barrier 22.4 ± 2.0 kcal/mol
- C1=NSCPS1: barrier 24.4 ± 2.0 kcal/mol
- [S-][N+]1=CPCS1: barrier 25.9 ± 0.4 kcal/mol
- SC1N=S=CP1: barrier 26.2 ± 0.5 kcal/mol
- S=C1NSCP1: barrier 33.8 ± 0.4 kcal/mol

---

C=C(CN)/C(N)=N\N
- C/C(CN)=C(/N)N=N: barrier 34.8 ± 0.6 kcal/mol

---

OC1(F)CNC1.S=C(Br)C1CS1
- FC1(O[C@@](S)(Br)[C@@H]2CS2)CNC1: barrier 36.5 ± 0.8 kcal/mol

---

N#CC[C@@H]1[C@@H]2C=CC=C[C@@H]21
- N#C/C=C/C1C=CCC=C1: barrier 39.2 ± 0.7 kcal/mol
- C1=C[C@H]2C3=N[C@@H]1[C@@H]1[C@H](C3)[C@@H]12: barrier 70.6 ± 0.8 kcal/mol

---

C=C(C)C(C)(S)[SiH2]CC
- CC(C)=C(C)S.CC=[SiH2]: barrier 56.5 ± 0.6 kcal/mol
- CC[SiH2]CC(S)=C(C)C: barrier 82.5 ± 2.1 kcal/mol

---

NN1C[C@@H]2CC[C@H]1CC2=O
- C[C@@H]1CC[C@H](N=N)CC1=O: barrier 68.8 ± 2.1 kcal/mol